[R]CCl with borohydride (loss of chloride): computed barriers against R (electronic energies, gas phase; relative to the pair in contact; lowest routes found; machine-learned potential, ±0.5 kcal/mol)

R = ethyl: CCCCl.[BH4-] → B.CCC.[Cl-]

barrier, kcal/mol
ClCCCl.[BH4-] → B.CCCl.[Cl-]: 21
C=C(C)CCl.[BH4-] → B.C=C(C)C.[Cl-]: 17
FC(F)CCl.[BH4-] → B.CC(F)F.[Cl-]: 24
FCCCl.[BH4-] → B.CCF.[Cl-]: 21
CCl.[BH4-] → B.C.[Cl-]: 15
CC(=O)CCl.[BH4-] → B.CC(C)=O.[Cl-]: 14
N#CCCCl.[BH4-] → B.CCC#N.[Cl-]: 21
C=CCCl.[BH4-] → B.C=CC.[Cl-]: 18
CCCCl.[BH4-] → B.CCC.[Cl-]: 18
O=[N+]([O-])c1ccc(CCl)cc1.[BH4-] → B.Cc1ccc([N+](=O)[O-])cc1.[Cl-]: 17
O=CCCl.[BH4-] → B.CC=O.[Cl-]: 14
ClCCc1ccccc1.[BH4-] → B.CCc1ccccc1.[Cl-]: 20
FC(F)(F)CCl.[BH4-] → B.CC(F)(F)F.[Cl-]: 23
CP(C)CCl.[BH4-] → B.CP(C)C.[Cl-]: 18
[BH4-].[SiH3]CCl → B.C[SiH3].[Cl-]: 13
Nc1ccc(CCl)cc1.[BH4-] → B.Cc1ccc(N)cc1.[Cl-]: 18
C=CCCCl.[BH4-] → B.C=CCC.[Cl-]: 19
COCCCl.[BH4-] → B.CCOC.[Cl-]: 21
COCCl.[BH4-] → B.COC.[Cl-]: 17